Loss of dimethylamine: 5 computed examples (electronic energies, gas phase; products apart; closed-shell steps only; machine-learned potential, ±0.6 kcal/mol)

(reaction energy; kcal/mol)
CN(C)C(O)C(=O)O | CNC.O=CC(=O)O | 18.4
C=CN(/C=N\N)N(C)C | C=C/N=C/N=N.CNC | 4.6
CNCSCN | CNC.NC=S | 7.2
CN(C)[C@H]1CC[C@@H](Cl)C1 | CNC.ClC1C=CCC1 | 18.9
CN(C)CCCN(N)C=O | C=CCN(N)C=O.CNC | 21.4